Computed reactions and barriers (gas phase, electronic energies; products in contact; from a machine-learned potential, ±0.5 kcal/mol)

C(/CC1CO1)=[N:1]\[OH2+:2]>>C(/CC1CO1)=[NH+:1]\[OH:2]
broken O2-H3; formed N1-H3
ΔE = -29 kcal/mol   barrier 11 kcal/mol

C/C(C[C:2]#[CH:3])=N/[OH2+:1]>>CC1=N[OH+:1][C:2](=[CH2:3])C1
broken O1-H4; formed O1-C2, C3-H4
ΔE = -27 kcal/mol   barrier 12 kcal/mol

C#CC/C(C)=[N:1]\[OH2+:2]>>C#CC/C(C)=[NH+:1]\[OH:2]
broken O2-H3; formed N1-H3
ΔE = -22 kcal/mol   barrier 36 kcal/mol

FC(F)[CH2:2]/[CH:1]=[N:3]/[OH2+:4]>>FC(F)[CH2:2][N+:3]#[CH:1].[OH2:4]
broken C1-C2, N3-O4; formed C2-N3
ΔE = -45 kcal/mol   barrier 15 kcal/mol

FC(F)C/[CH:1]=[N:2]/[OH2+:3]>>FC(F)C[C:1]#[NH+:2].[OH2:3]
broken C1-H4, N2-O3; formed N2-H4
ΔE = -61 kcal/mol   barrier 19 kcal/mol

C/[C:1](=[N:2]\[OH2+:3])[C:4]#N>>C[C:1]#[N+:2][C:4]#N.[OH2:3]
broken C1-C4, N2-O3; formed N2-C4
ΔE = -37 kcal/mol   barrier 18 kcal/mol

C/C(C#N)=[N:1]\[OH2+:2]>>C/C(C#N)=[NH+:1]\[OH:2]
broken O2-H3; formed N1-H3
ΔE = -26 kcal/mol   barrier 34 kcal/mol

CS[CH2:2]/[CH:1]=[N:3]/[OH2+:4]>>C[S+]=[CH2:2].[CH:1]#[N:3].[OH2:4]
broken C1-C2, N3-O4
ΔE = -38 kcal/mol   barrier 3 kcal/mol

C[S:4]C/[CH:1]=[N:2]/[OH2+:3]>>C[S:4]12#[N+:2][CH:1]1C2.[OH2:3]
broken N2-O3; formed C1-S4, N2-S4
ΔE = -32 kcal/mol   barrier 6 kcal/mol

C[S:2]C/C=N/[OH2+:1]>>C[SH+:2]C/C=N/[OH:1]
broken O1-H3; formed S2-H3
ΔE = -20 kcal/mol   barrier 30 kcal/mol

CC/[C:1]([CH3:2])=[N:3]\[OH2+:4]>>CC[C:1]#[N+:3][CH3:2].[OH2:4]
broken C1-C2, N3-O4; formed C2-N3
ΔE = -51 kcal/mol   barrier 5 kcal/mol

C/[C:1](=[N:2]/[OH2+:3])[CH2:4]C>>C[C:1]#[N+:2][CH2:4]C.[OH2:3]
broken C1-C4, N2-O3; formed N2-C4
ΔE = -53 kcal/mol   barrier 13 kcal/mol

CC/C(C)=[N:1]\[OH2+:2]>>CC/C(C)=[NH+:1]\[OH:2]
broken O2-H3; formed N1-H3
ΔE = -27 kcal/mol   barrier 32 kcal/mol

C/[C:1](=N/[OH2+:2])[CH2:3]C>>C[C:1]#[N+][OH:2].C[CH3:3]
broken C1-C3, O2-H4; formed C3-H4
ΔE = 24 kcal/mol   barrier 49 kcal/mol

O=C(O)CC/C=[N:1]/[OH2+:2]>>O=C(O)CC/C=[NH+:1]/[OH:2]
broken O2-H3; formed N1-H3
ΔE = -29 kcal/mol   barrier 2 kcal/mol

O=C(CC/C=[N:1]/[OH2+:2])[OH:3]>>O=C1CCC=[N:1][OH+:3]1.[OH2:2]
broken N1-O2; formed N1-O3
ΔE = 7 kcal/mol   barrier 20 kcal/mol

O=C(O)CC/[CH:1]=[N:2]/[OH2+:3]>>O=C(O)CC[C:1]#[NH+:2].[OH2:3]
broken C1-H4, N2-O3; formed N2-H4
ΔE = -58 kcal/mol   barrier 24 kcal/mol

C/[C:1](=[N:2]/[OH2+:3])[B:4](O)O>>C[C:1]#[N+:2][B:4](O)O.[OH2:3]
broken C1-B4, N2-O3; formed N2-B4
ΔE = -74 kcal/mol   barrier 7 kcal/mol

C/C(B(O)O)=[N:1]/[OH2+:2]>>C/C(B(O)O)=[NH+:1]/[OH:2]
broken O2-H3; formed N1-H3
ΔE = -23 kcal/mol   barrier 39 kcal/mol

C(/[CH:1]=[N:2]/[OH2+:3])[SH:4]>>C1[CH:1]2[N+:2]#[SH:4]12.[OH2:3]
broken N2-O3; formed C1-S4, N2-S4
ΔE = -19 kcal/mol   barrier 6 kcal/mol

S[CH2:2]/[CH:1]=[N:3]/[OH2+:4]>>S[CH2:2][N+:3]#[CH:1].[OH2:4]
broken C1-C2, N3-O4; formed C2-N3
ΔE = -46 kcal/mol   barrier 7 kcal/mol

C(/C[SH:2])=N\[OH2+:1]>>C(/C[SH2+:2])=N\[OH:1]
broken O1-H3; formed S2-H3
ΔE = -11 kcal/mol   barrier 35 kcal/mol

C/C(c1ccccc1)=[N:1]\[OH2+:2]>>C/C(c1ccccc1)=[NH+:1]\[OH:2]
broken O2-H3; formed N1-H3
ΔE = -30 kcal/mol   barrier 29 kcal/mol

c1ccc(/[C:1](=N/[OH2+:3])[CH3:2])cc1>>[CH4:2].c1ccc([C:1]#[N+][OH:3])cc1
broken C1-C2, O3-H4; formed C2-H4
ΔE = 16 kcal/mol   barrier 50 kcal/mol

FC(F)(F)[CH2:2]/[CH:1]=[N:3]/[OH2+:4]>>FC(F)(F)[CH2:2][N+:3]#[CH:1].[OH2:4]
broken C1-C2, N3-O4; formed C2-N3
ΔE = -44 kcal/mol   barrier 18 kcal/mol

FC(F)(F)C/[CH:1]=[N:2]/[OH2+:3]>>FC(F)(F)C[C:1]#[NH+:2].[OH2:3]
broken C1-H4, N2-O3; formed N2-H4
ΔE = -61 kcal/mol   barrier 22 kcal/mol

FC(F)(F)[CH2:1]/C=[N:2]/[OH2+:3]>>FC(F)(F)[CH:1]1C=[NH+:2]1.[OH2:3]
broken C1-H4, N2-O3; formed C1-N2, N2-H4
ΔE = -11 kcal/mol   barrier 30 kcal/mol

FC(F)(F)C/C=[N:1]/[OH2+:2]>>FC(F)(F)C/C=[NH+:1]/[OH:2]
broken O2-H3; formed N1-H3
ΔE = -22 kcal/mol   barrier 37 kcal/mol

C[S:2]C/C(=N/[OH2+:1])C(=O)O>>C[SH+:2]C/C(=N/[OH:1])C(=O)O
broken O1-H3; formed S2-H3
ΔE = -20 kcal/mol   barrier 33 kcal/mol

CSC/C(C(=O)O)=[N:1]/[OH2+:2]>>CSC/C(C(=O)O)=[NH+:1]/[OH:2]
broken O2-H3; formed N1-H3
ΔE = -22 kcal/mol   barrier 37 kcal/mol